Easiest reactions found, calculated (electronic energies, gas phase; products apart)

reaction, barrier, reaction energy (kJ/mol)
CN1OCOC1=O -> C=O.CN1OC1=O | 225 ± 2 | 186 ± 2
CN1OCOC1=O -> C=NC(=O)OCO | 270 ± 9 | -101 ± 2
COC(S)C#N -> CO.N#CC=S | 169 ± 2 | 71 ± 2
COC(S)C#N -> C=O.N=C=CS | 265 ± 2 | 132 ± 2
COC(S)C#N -> COC1SC1=N | 285 ± 2 | 61 ± 2
COC(S)C#N -> CS.N#CC=O | 318 ± 2 | 37 ± 2
C/N=C(\Cl)[BH2-][C@@H](C#[NH+])[C@H]1CO1 -> C/[NH+]=C(\Cl)[BH2-]C(=C=N)C1CO1 | 51 ± 3 | -59 ± 3
O=C=C1C(O)=NC1OS -> O=C=C=C(O)/N=C/OS | 90 ± 3 | -16 ± 3
O=C=C1C(O)=NC1OS -> N#CO.O=C=C=COS | 187 ± 9 | 99 ± 3
O=C=C1C(O)=NC1OS -> O=C=C1C(=O)NC1OS | 201 ± 3 | -73 ± 3
O=C=C1C(O)=NC1OS -> O=C=NC(C#CO)OS | 207 ± 3 | 37 ± 3
O=C=C1C(O)=NC1OS -> O=C1SO[C@@H]2N=C(O)[C@H]12 | 216 ± 3 | -122 ± 3
NCN1COC1=C=S -> C=[N+](CN)C([O-])=C=S | 123 ± 9 | -29 ± 9
NCN1COC1=C=S -> C=O.NCN=C=C=S | 176 ± 9 | 41 ± 9
NOC1=CCC12CO2 -> N[C@@H]1C[C@@]2(CO2)C1=O | 135 ± 9 | -215 ± 2
NOC1=CCC12CO2 -> C=C/C(ON)=C1\CO1 | 160 ± 3 | 20 ± 2
NOC1=CCC12CO2 -> NOC1=CC=C1CO | 285 ± 3 | 99 ± 2